O=C=Cc1ccc(F)cc1 with 11 partners: lowest calculated barriers found (gas phase, no zero-point energy; relative to separate molecules; closed-shell steps only; from a machine-learned potential, ±0.9 kcal/mol)

ammonia: NC(=O)Cc1ccc(F)cc1, barrier 36.5 kcal/mol, ΔE -36.2 kcal/mol
hydrogen cyanide: O=C=C[C@]12C=C[C@](F)(C=C1)C=N2, barrier 44.2 kcal/mol, ΔE 25.7 kcal/mol
phosphaethene: O=C=CC1=C[C@@H]2CP[C@H]1C=C2F, barrier 18.9 kcal/mol, ΔE -8.3 kcal/mol
furan: O=C=C[C@]12C=C[C@](F)(C=C1)[C@@H]1OC=C[C@@H]12, barrier 39.9 kcal/mol, ΔE 17.5 kcal/mol
ethanol: CCO/C(O)=C/c1ccc(F)cc1, barrier 26.0 kcal/mol, ΔE -17.6 kcal/mol
hydroxylamine: ON/C(O)=C\c1ccc(F)cc1, barrier 24.3 kcal/mol, ΔE -15.0 kcal/mol
2-methoxybutadiene: COC1=CCC(c2ccc(F)cc2)C(=O)C1, barrier 25.0 kcal/mol, ΔE -45.2 kcal/mol
hydrazine: NNC([C]O)c1ccc(F)cc1, barrier 50.0 kcal/mol, ΔE 32.1 kcal/mol
dimethylborane: CB(C)C(C=O)c1ccc(F)cc1, barrier 2.6 kcal/mol, ΔE -32.1 kcal/mol
hydroxyborane: O=CC(BO)c1ccc(F)cc1, barrier 15.9 kcal/mol, ΔE -30.9 kcal/mol
formic acid: O=CO/C(O)=C/c1ccc(F)cc1, barrier 8.5 kcal/mol, ΔE -9.6 kcal/mol